Isomers, calculated energies in kJ/mol (gas phase, electronic energies; best shapes found; machine-learned potential, ±3 kJ/mol)

CC1=NC[C@H]2C[C@](C)(F)C=C12 < CC1=C(/C=C(\C)F)C(C)C=N1 < CC(F)=C=C1C(C)=NCC1C < C=C=NC[C@H](C)C#C[C@@H](C)F
0, 42, 106, 246

CCC1(C)NCNC1=N < CCC(C)(C#N)NCN < CC[C@]1(C)[C]N[C@H](N)N1
0, 30, 155